Isomers, calculated energies in kJ/mol (electronic energies, gas phase; best shapes found; from a machine-learned potential, ±3 kJ/mol)

BC(=N/C)/C(=C\C(C)=O)OC < B/C(=N/C)C(=C=C(C)O)OC < B[C@]1(N=C)C(OC)=C1[C@H](C)O
0, 104, 183

CC#C/C(Cl)=C\C=C=N < C=C=C=C(Cl)/C=C/C=N < C=C=C1C(Cl)=CC1C=N < C=C=C=C(Cl)/C=C\C=N < C=C[C@]12N=C[C@H]1C=C2Cl < C=C1N[C@@H]2[C@@H]3C(Cl)=C1[C@H]23
0, 17, 34, 36, 37, 140

O=C(S)C(F)CO < OCC(F)C(O)=S < OC/C(F)=C(/O)S < O[C@]1(S)OC[C@@H]1F
0, 14, 76, 90

CC(C)C(=S)Cl < CCCC(=S)Cl < C=C(S)C(C)Cl < C=CC(C)(S)Cl < C[C@H]1C[C@@]1(S)Cl
0, 5, 16, 34, 61

C[C@H]1O[C@H](N)CP1CS < C=CP(CS)CC(N)O < C=C[PH]1(CC(N)O)CS1
0, 52, 153

C=C(N(C)C)C(C)(O)Br < C/C(CO)=C(\Br)N(C)C < C/C(Br)=C(\CO)N(C)C
0, 8, 41